Loss of methanethiol, calculated barrier and reaction energy (gas phase, electronic energies; products apart; closed-shell steps only; from a machine-learned potential)

barrier, reaction energy in kcal/mol
- C=CN/C(N)=C(/C)C(C)SC → C=C/N=C(N)/C(C)=C/C.CS: 23 ± 1, +13 ± 1
- CC=C=CC(C)SC → CC#C/C=C/C.CS: 59 ± 1, +20 ± 1
- CS[C@](C)(CO)[C@H](C)P → CS.C[C@H](P)[C@H](C)C=O: 71 ± 1, +14 ± 1
- CS[C@](C)(CO)[C@H](C)P → C/C(=C/O)C(C)P.CS: 76 ± 2, +19 ± 1